Loss of hydrogen chloride, calculated (gas phase, no zero-point energy; products apart; closed-shell steps only; machine-learned potential)

(barrier, reaction energy; kcal/mol)
N/C=N\OCCCl → C=CO/N=C\N.Cl: 63.6 ± 0.5, 16.2 ± 0.5
NO[C@H]1CN[C@H](Cl)CC1=O → Cl.NOC1CN=CCC1=O: 23.3 ± 0.7, 15.1 ± 0.7
NCOC(N)C(=O)Cl → Cl.NCOC(N)=C=O: 53.8 ± 0.6, 38.0 ± 0.6
NC(N)CCl → C=C(N)N.Cl: 63.8 ± 0.4, 10.5 ± 0.3
C/N=C(CCl)/N=C/CO → C=NC(=C)/N=C/CO.Cl: 57.4 ± 0.6, 20.9 ± 0.6
OCSCCC(O)Cl → Cl.O=CCCSCO: 37.0 ± 0.6, 12.9 ± 0.6